Calculated relative energies of isomers, kJ/mol (gas phase, no zero-point energy; best shapes found; from a machine-learned potential)

isomer,energy
FC1OCCCC1=S,0
FC(=S)C1CCCO1,19 ± 2
F[C@@]12CCCO[C@@H]1S2,27 ± 2
FC1=C(S)OCCC1,33 ± 2
FC1=CCCOC1S,36 ± 2

---

isomer,energy
CN(C=O)C=O,0
C/N=C/OC=O,74 ± 2
CO/C=N/C=O,84 ± 2

---

isomer,energy
C/N=C(\C(Cl)=C\C=O)[SiH](C)O,0
C=N/C(=C(Cl)\C=C/O)[SiH](C)O,11 ± 3
C/N=C1\[C@@H](Cl)/C(=C/O)O[Si@@H]1C,12 ± 3
C/N=C(\C(Cl)=C=CO)[SiH](C)O,95 ± 3
CN/C(=C(\Cl)C#CO)[SiH](C)O,122 ± 3
C/[NH+]=C(\C(Cl)=C=C[O-])[SiH](C)O,162 ± 3
C=N[C@@]1([Si@H](C)O)C(Cl)=C1CO,177 ± 3

---

isomer,energy
C#CC1CCC(=O)O1,0
O=C1CCC=C=CO1,67 ± 1
C#CC(=O)CCC=O,72 ± 1
C#CC1CC=C(O)O1,103 ± 1
C#CC(O)CC=C=O,132 ± 1

---

isomer,energy
CC[C@@H](C)C1=C(N)[C@H](C)C1,0
CCC(C)=C=C(N)C(C)C,33 ± 3
CC/C(C)=[C-]\C([NH3+])=C(C)C,278 ± 3

---

isomer,energy
CCP/C(C#N)=C\O,0
CCPC(C#N)C=O,7 ± 2
CCP1C(=N)C1C=O,106 ± 2
[C-]#[N+][PH](=CC=O)CC,127 ± 2

---

isomer,energy
CC(F)/C(O)=C/C(=O)F,0
CC(F)/C=C(/F)C(=O)O,52 ± 3
O=C[C@]1(F)C[C@@H](F)[C@@H]1O,154 ± 3
C[C@@]1(F)[C@H](O)[C@]1(F)C=O,198 ± 3
C[C@@H](F)[C@H](O)C(F)=C=O,200 ± 3
C[C@@H](F)[C@@H]1OC(O)=C1F,243 ± 3

---

isomer,energy
CCC(Br)NC(C)C,0
CC(Br)CNC(C)C,24 ± 2
CCCNCC(C)Br,33 ± 2
CC(C)NCCCBr,39 ± 2

---

isomer,energy
CC1PCS/C1=C/CCl,0
PCSC1=CCCC1Cl,33 ± 3
C/C=C(\C=C\Cl)SCP,98 ± 3
C=C/C(=C\CCl)SCP,107 ± 3

---

isomer,energy
CC/C(C=O)=C(/C)NC,0
CCC1=COCC1NC,47 ± 3
CC[C@@]1(C=O)C[C@H]1NC,64 ± 3
CCC(=C/OC)/C=N/C,84 ± 3
CC[C@@]12COC[C@@H]1N2C,103 ± 3